Computed reactant, transition state and product (gas phase, electronic energies; from a machine-learned potential, ±1.7 kJ/mol)

C=C/C(=C/OC)C(O)CC → CC[C@H](O)C1=CC[C@H]1OC (ring closure (ring of 4))

24
reactant, positions in Å
C -0.3 1.0 -3.0
C -0.4 -0.1 -2.2
C 0.1 -0.2 -0.9
C 1.3 0.4 -0.5
O 1.8 0.4 0.7
C 3.2 0.7 0.8
C -0.7 -0.9 0.2
O 0.0 -1.7 1.1
C -1.6 0.1 0.9
C -2.6 -0.6 1.8
H 0.1 1.9 -2.7
H -0.6 0.9 -4.0
H -0.8 -1.0 -2.6
H 2.0 0.8 -1.3
H 3.4 0.7 1.9
H 3.7 -0.1 0.4
H 3.4 1.6 0.3
H -1.3 -1.6 -0.4
H 0.7 -1.1 1.4
H -2.2 0.7 0.1
H -1.0 0.8 1.4
H -3.3 0.2 2.3
H -3.3 -1.2 1.2
H -2.1 -1.1 2.6

24
transition state, 162 kJ/mol above the reactant
C 0.3 0.7 -2.8
C -0.3 -0.5 -2.3
C -0.1 -0.4 -0.9
C 1.0 0.5 -0.8
O 1.1 1.4 0.2
C 2.3 2.0 0.2
C -0.9 -1.1 0.2
O -0.2 -2.3 0.6
C -1.2 -0.3 1.4
C -2.1 -0.9 2.4
H -0.1 1.6 -2.5
H 0.7 0.7 -3.8
H -0.8 -1.3 -2.8
H 1.9 0.2 -1.3
H 2.3 2.7 1.1
H 3.1 1.3 0.3
H 2.5 2.6 -0.7
H -1.8 -1.5 -0.2
H 0.7 -2.1 0.7
H -1.6 0.7 1.0
H -0.2 0.0 1.9
H -2.2 -0.3 3.3
H -3.1 -1.1 1.9
H -1.7 -1.9 2.7

24
product, +31 kJ/mol relative to the reactant
C 0.7 1.4 -1.9
C -0.7 1.1 -1.3
C -0.3 0.1 -0.5
C 1.2 0.2 -1.0
O 2.1 0.5 -0.0
C 3.4 0.6 -0.5
C -0.8 -0.7 0.6
O -0.1 -0.6 1.8
C -2.3 -0.5 0.9
C -2.8 -1.4 1.9
H 1.1 2.4 -1.6
H 0.8 1.3 -3.0
H -1.7 1.5 -1.5
H 1.5 -0.7 -1.6
H 4.1 0.9 0.3
H 3.7 -0.3 -1.0
H 3.5 1.4 -1.3
H -0.7 -1.8 0.2
H 0.8 -0.3 1.5
H -2.8 -0.6 -0.1
H -2.3 0.6 1.2
H -3.9 -1.1 2.2
H -2.8 -2.4 1.6
H -2.2 -1.2 2.9

Bond lengths, start to saddle to product (Å; atoms in order): C1–C4 3.00, 2.14, 1.56